Calculated reaction energies (gas phase, electronic energies; products apart; closed-shell steps only; from a machine-learned potential, ±1.8 kJ/mol)

From C[SiH2]BC(C)=O
* C[C@@H]1OB[Si@@H]1C, energy change -108 kJ/mol
* C[SiH2]B1OC1C, energy change -75 kJ/mol
* C/[SiH]=[BH-]/C(C)=[OH+], energy change 57 kJ/mol  ([1,4] hydrogen shift)
From C[C@@H](Br)[C@@H](O)ON
* CC(Br)C=O.NO, energy change 67 kJ/mol